Lowest calculated barriers found (gas phase, electronic energies; relative to separate molecules; closed-shell steps only)

reactant: COC1=NC(=O)C(C)O1
product: COC(=O)/N=C1/OC1C
reaction energy: 33.0 ± 0.6 kcal/mol
barrier: 45.3 ± 0.6 kcal/mol

reactant: COC1=NC(=O)C(C)O1
product: COC(C)C(=O)N=C=O
reaction energy: 5.8 ± 0.6 kcal/mol
barrier: 71.4 ± 0.6 kcal/mol

reactant: COC1=NC(=O)C(C)O1
product: COc1nc(O)c(C)o1
reaction energy: 13.3 ± 0.6 kcal/mol
barrier: 78.8 ± 0.6 kcal/mol

reactant: COC1=NC(=O)C(C)O1
product: COc1[nH+]c([O-])c(C)o1
reaction energy: 34.5 ± 0.6 kcal/mol
barrier: 85.7 ± 0.7 kcal/mol

reactant: COC1=NC(=O)C(C)O1
product: CO/C=N/C(=O)C(C)=O
reaction energy: 16.7 ± 0.6 kcal/mol
barrier: 102.5 ± 2.1 kcal/mol

* * *

reactant: CC(C)/N=C\F.NC/C=C/ON
product: CC(C)N[C@H](F)[C@@H](/C=C/N)ON
reaction energy: -24.7 ± 0.8 kcal/mol
barrier: 41.0 ± 0.8 kcal/mol

reactant: CC(C)/N=C\F.NC/C=C/ON
product: C/C=N/[C@H](F)[C@H](ON)[C@H](C)CN
reaction energy: -22.5 ± 0.8 kcal/mol
barrier: 80.2 ± 0.8 kcal/mol